Calculated reaction energies (gas phase, electronic energies; products apart; from a machine-learned potential, ±0.7 kcal/mol)

From CCC(F)(Cl)COC(C)C
* CC/C(F)=C\OC(C)C.Cl, ΔE 20.9 kcal/mol
* C/C=C(\F)COC(C)C.Cl, ΔE 21.3 kcal/mol
* CC/C(Cl)=C\OC(C)C.F, ΔE 14.1 kcal/mol
* C=CC.CCC(F)(Cl)CO, ΔE 17.8 kcal/mol
* CCC.CCC(F)(Cl)C=O, ΔE 11.4 kcal/mol